C=C/C=C/C(=O)OC with 5 partners: lowest computed barriers found (gas phase, no zero-point energy; relative to separate molecules)

| partner | products | barrier (kJ/mol) | reaction energy (kJ/mol) |
|---|---|---|---|
| formonitrile oxide | C=C/C=C/C1(OC)OC=NO1 | 97 ± 3 | -87 ± 3 |
| pyridine | COC(=O)[C@H]1C=CC[C@@H]2C=CC=N[C@@H]21 | 153 ± 4 | -38 ± 4 |
| hydrogen fluoride | C=CC(F)/C=C(\O)OC | 125 ± 3 | +72 ± 3 |
| hydrogen chloride | COC(=O)C/C=C\CCl | 135 ± 3 | -45 ± 3 |
| vinyl alcohol | COC(=O)/C=C/C(C)CC=O | 122 ± 2 | -119 ± 2 |